Calculated reaction energies (gas phase, no zero-point energy; reactants and products apart; closed-shell steps only)

{"reactant": "CCC1=C(N)CCCC1N", "reactions_kcal_mol": [{"product": "CC[C@H]1C(=N)CCC[C@@H]1N", "reaction_energy": -1.6, "error": 0.7, "type": "[1,3] hydrogen shift"}, {"product": "C.C=C1C(=N)CCCC1N", "reaction_energy": 17.9, "error": 0.7, "type": "loss of methane"}]}

{"reactant": "CC1(SNO)COC1=O", "reactions_kcal_mol": [{"product": "C=C(C)SNO.O=C=O", "reaction_energy": -13.9, "error": 0.6, "type": "retro-[2+2] cycloaddition"}, {"product": "CC1(S)COC1=O.N=O", "reaction_energy": 25.7, "error": 0.6}, {"product": "C=O.CC(=C=O)SNO", "reaction_energy": 35.2, "error": 0.6, "type": "retro-[2+2] cycloaddition"}, {"product": "CC(=S)COC=O.N=O", "reaction_energy": 27.3, "error": 0.6}, {"product": "CC1(SNO)CO1.[C-]#[O+]", "reaction_energy": 29.4, "error": 0.6, "type": "loss of carbon monoxide"}]}

{"reactant": "C[Si](C)(C)C#N.N=CC#CC=O", "reactions_kcal_mol": [{"product": "C[Si](C)(C)C1=NC(C=O)=C=CN1", "reaction_energy": -2.1, "error": 0.8, "type": "[4+2] cycloaddition"}, {"product": "C[Si](C)(C)C(=N)C(=C=C=O)C=N", "reaction_energy": -2.4, "error": 0.8, "type": "addition"}]}

{"reactant": "CC(O)(Cl)N1OO1.N/C(F)=C\\N=O", "reactions_kcal_mol": [{"product": "CC(=O)N1OO1.Cl.N=C(F)CN=O", "reaction_energy": 21.0, "error": 0.9, "type": "loss of hydrogen chloride"}]}

{"reactant": "CON1CC1F", "reactions_kcal_mol": [{"product": "C=[N+]([CH-]F)OC", "reaction_energy": 30.6, "error": 0.4, "type": "ring opening"}, {"product": "CO/N=C(/C)F", "reaction_energy": -29.0, "error": 0.4}, {"product": "CO.FC1=NC1", "reaction_energy": -4.5, "error": 0.4, "type": "loss of methanol"}]}

{"reactant": "C=C=C(CF)C(=O)C(C)C", "reactions_kcal_mol": [{"product": "C=C=C(CF)[C@]1(O)C[C@H]1C", "reaction_energy": 23.6, "error": 0.7}]}

{"reactant": "FC1CNP(CS)C1", "reactions_kcal_mol": [{"product": "FC1CN[PH]2(CS2)C1", "reaction_energy": 17.9, "error": 0.6}, {"product": "NCC(F)C/P=C/S", "reaction_energy": 24.2, "error": 0.6}, {"product": "FC1CNCP(S)C1", "reaction_energy": -2.5, "error": 0.6}, {"product": "F.SCP1C=CCN1", "reaction_energy": 13.8, "error": 0.6, "type": "loss of hydrogen fluoride"}, {"product": "CS.FC1CN=PC1", "reaction_energy": 26.9, "error": 0.6, "type": "loss of methanethiol"}]}

{"reactant": "C[C@]1(F)CN[C@]1(N)S", "reactions_kcal_mol": [{"product": "CC(F)(CN)C(N)=S", "reaction_energy": -24.5, "error": 0.6}, {"product": "CC(F)(CN)C(=N)S", "reaction_energy": -11.1, "error": 0.6}, {"product": "CC(F)CNC(N)=S", "reaction_energy": -29.3, "error": 0.6}]}

{"reactant": "CP1CCSNN1", "reactions_kcal_mol": [{"product": "CP(CC[S-])[NH+]=N", "reaction_energy": 31.9, "error": 0.5, "type": "ring opening"}, {"product": "C=CP(C)NNS", "reaction_energy": 22.2, "error": 0.5}, {"product": "CC1SNNP1C", "reaction_energy": -4.2, "error": 0.5}]}

{"reactant": "Cc1cc(Cl)sn1.OC/C(Br)=N/P", "reactions_kcal_mol": [{"product": "CC1(N(P)/C(Br)=C\\O)C=C(Cl)SN1", "reaction_energy": 19.4, "error": 0.9, "type": "addition"}, {"product": "C[C@H]1C=C(Cl)SN1[C@](Br)(CO)N=P", "reaction_energy": 23.8, "error": 0.9, "type": "addition"}, {"product": "CC1(OC/C(Br)=N/P)C=C(Cl)SN1", "reaction_energy": 13.5, "error": 0.9, "type": "addition"}, {"product": "CC1=NSC(Cl)(P/N=C(\\Br)CO)C1", "reaction_energy": -10.6, "error": 0.9, "type": "addition"}, {"product": "CC1C=C(Cl)SN1P/N=C(\\Br)CO", "reaction_energy": 3.3, "error": 0.9, "type": "addition"}]}

{"reactant": "CCON1SC2=CC1N2C", "reactions_kcal_mol": [{"product": "CCOn1cc/c(=N\\C)s1", "reaction_energy": -98.3, "error": 0.8, "type": "ring opening"}]}

{"reactant": "C#C/C(=N\\CO)C(=N)CC", "reactions_kcal_mol": [{"product": "C#CC(=N)C(=N)CC.C=O", "reaction_energy": 18.6, "error": 0.7, "type": "loss of formaldehyde"}]}